Lowest calculated barriers found (electronic energies, gas phase; products apart, ions in contact; closed-shell steps only)

Start: CCN(O)C(O)(Cl)C(=S)Br
→ CCN(O)C(=O)C(=S)Br.Cl: ΔE -23 ± 3 kJ/mol, barrier 51 ± 3 kJ/mol
→ C/C=N/C(O)(Cl)C(=S)Br.O: ΔE -109 ± 3 kJ/mol, barrier 258 ± 3 kJ/mol
→ ON1CC[C@](S)(Br)[C@]1(O)Cl: ΔE -60 ± 3 kJ/mol, barrier 267 ± 3 kJ/mol
→ CC/N=C(/O)Cl.[OH-].[S+]#CBr: ΔE 251 ± 9 kJ/mol, barrier 283 ± 9 kJ/mol
→ CCNO.O=C(Cl)C(=S)Br: ΔE 44 ± 3 kJ/mol, barrier 285 ± 3 kJ/mol
Start: CC(C)[C@](C)(N)[Si@@H](C)O
→ CC(C)C(C)([NH3+])[Si-](C)O: ΔE 202 ± 3 kJ/mol, barrier 259 ± 3 kJ/mol
→ C.CC(C)[C@]1(C)[NH2+][Si@@H]1[O-]: ΔE 135 ± 3 kJ/mol, barrier 269 ± 3 kJ/mol
→ C.CC(C)C(C)(N)[SiH]=O: ΔE 169 ± 3 kJ/mol, barrier 281 ± 3 kJ/mol
→ CC(C)C(C)N.C[SiH]=O: ΔE 161 ± 3 kJ/mol, barrier 323 ± 3 kJ/mol
→ CC(C)=C(C)[SiH](C)O.N: ΔE 46 ± 3 kJ/mol, barrier 327 ± 3 kJ/mol
→ CC(=N)[SiH](C)O.CCC: ΔE 59 ± 3 kJ/mol, barrier 395 ± 3 kJ/mol
Start: CO[C@]12CCC(=O)[C@H](C1)O2
→ C=C(CCC(=O)C=O)OC: ΔE 21 ± 2 kJ/mol, barrier 172 ± 2 kJ/mol
→ CO[C@]12CC=C(O)[C@H](C1)O2: ΔE 64 ± 2 kJ/mol, barrier 318 ± 2 kJ/mol
Start: CC1=C[C@]2(C[C@H]2N)NC1
→ CC1=CC(C(C)N)=NC1: ΔE -105 ± 3 kJ/mol, barrier 209 ± 9 kJ/mol
→ CC1C=C(CC=N)NC1: ΔE -60 ± 3 kJ/mol, barrier 209 ± 3 kJ/mol
→ Cc1c[nH]c(CCN)c1: ΔE -149 ± 3 kJ/mol, barrier 247 ± 3 kJ/mol
→ C=C1C=C(CCN)NC1: ΔE -63 ± 3 kJ/mol, barrier 316 ± 3 kJ/mol
Start: CC1=C2N[C@H](F)[C@H]2C1
→ C=C(C)C1=CC(F)N1: ΔE -135 ± 2 kJ/mol, barrier 103 ± 2 kJ/mol
→ CC(=C=N)C/C=C/F: ΔE -137 ± 2 kJ/mol, barrier 156 ± 2 kJ/mol
Start: N#Cc1ccc([C@@H]2[C@H]3CCC[C@H]32)cc1
→ N#CC1=CC/C(=C\C2=CCCC2)C=C1: ΔE 80 ± 4 kJ/mol, barrier 311 ± 4 kJ/mol
Start: CC1=N[C@](C)(Cl)[C@@]1(C)Cl
→ C/C(Cl)=N\C(C)=C(/C)Cl: ΔE -5 ± 3 kJ/mol, barrier 144 ± 3 kJ/mol
→ C/C(Cl)=C(/C)Cl.CC#N: ΔE 12 ± 3 kJ/mol, barrier 235 ± 9 kJ/mol
→ C=C1C(C)=NC1(C)Cl.Cl: ΔE 90 ± 3 kJ/mol, barrier 235 ± 3 kJ/mol
Start: C=C(C)CC(Cl)(Br)SC
→ C=C(C)/C=C(\Br)SC.Cl: ΔE 53 ± 3 kJ/mol, barrier 168 ± 3 kJ/mol
→ C=C(C)CC(C)(Cl)SBr: ΔE -28 ± 3 kJ/mol, barrier 255 ± 3 kJ/mol
→ C=C(C)C(Br)(CCl)SC: ΔE -11 ± 3 kJ/mol, barrier 274 ± 3 kJ/mol
→ C=C(C)CC.S=C(Cl)Br: ΔE 82 ± 3 kJ/mol, barrier 343 ± 9 kJ/mol
→ CC1(C)CSC(Cl)(Br)C1: ΔE -79 ± 3 kJ/mol, barrier 369 ± 3 kJ/mol
→ C=C(C)[C@H](SC)[C@@H](Cl)Br: ΔE 1 ± 3 kJ/mol, barrier 450 ± 3 kJ/mol